Easiest reactions found, calculated (gas phase, electronic energies; relative to separate molecules; machine-learned potential, ±0.8 kcal/mol)

O=C(C[SiH3])SCc1ccco1
- C=C1OC=CC1OC(=S)C[SiH3]: activation energy 53.6 kcal/mol   energy change 29.2 kcal/mol  ([3,3] sigmatropic shift)
- C=C1C=CC(SC(=O)C[SiH3])O1: activation energy 58.8 kcal/mol   energy change 14.3 kcal/mol  ([1,5] shift of a group)
- O/C(=C\[SiH3])SCc1ccco1: activation energy 63.9 kcal/mol   energy change 18.6 kcal/mol  ([1,3] hydrogen shift)
- O=C(C[SiH3])S/C=C1/C=CCO1: activation energy 90.5 kcal/mol   energy change 13.3 kcal/mol  ([1,5] hydrogen shift)
- C=C=CC(=O)CSC(=O)C[SiH3]: activation energy 93.2 kcal/mol   energy change 27.3 kcal/mol

* * *

C=C=C(F)CS.C=NC#CC#N
- N#CC1=C=NC/C(=C(\F)CS)C1: activation energy 17.0 kcal/mol   energy change -44.0 kcal/mol  ([4+2] cycloaddition)
- C=C1CN=C=C(C#N)C1(F)CS: activation energy 18.9 kcal/mol   energy change -41.6 kcal/mol  ([4+2] cycloaddition)